Computed activation energies (electronic energies, gas phase)

Reactions of C=C(SN)C(S)CC
1. CC[C@H]1S[C@]1(C)SN; barrier 44.6 ± 0.6 kcal/mol
2. C/C(=C/S)SN.C=C; barrier 57.5 ± 0.6 kcal/mol
3. C/C(=C\S)SN.C=C; barrier 58.1 ± 0.6 kcal/mol
4. CC[C@H]1SC[C@H]1SN; barrier 60.3 ± 2.1 kcal/mol
5. C=C(C=S)SN.CC; barrier 79.3 ± 0.6 kcal/mol
6. C=CSN.CCC=S; barrier 82.0 ± 0.6 kcal/mol